Isomers by computed energy, eV (electronic energies, gas phase; best shapes found; ±0.019 eV)

isomer,energy
CC(C=C=N)CO,0.00
CC1CO/C1=C/N,0.27
CC(C#CN)CO,0.47

isomer,energy
C=C[SiH2]C(=C)C,0.00
C[C@]12C[C@H](C1)[SiH2]2,0.75
C=C(C)CC=[SiH2],1.06
C=CCC(C)=[SiH2],1.14